Addition: 15 computed examples (gas phase, electronic energies; relative to separate molecules; closed-shell steps only)

(barrier, reaction energy; kJ/mol)
C=CN(C)C.N#CCN=C=S>>CC(N=C=CN=C=S)N(C)C  86 ± 3  8 ± 3
O=C(O)CN=C=S.O=CO>>O=CO/C(S)=N\CC(=O)O  108 ± 3  27 ± 3
COCN=C=S.Cl>>COC/N=C(/S)Cl  110 ± 2  7 ± 2
CNC.N#CCN=C=S>>CN(C)C(=N)CN=C=S  170 ± 3  -81 ± 3
C#N.S=C=NCc1ccco1>>N=CC(=S)/N=C\c1ccco1  179 ± 3  8 ± 3
N#CP(C=C=O)CCl.N=C/C(O)=C/S>>N#CP(CCl)[C@@H](C=O)[C@@](O)(C=N)C=S  190 ± 4  -45 ± 4
BO.CN=C=S>>BO/C(S)=N\C  190 ± 2  22 ± 2
C#N.CN=C=S>>C=NC(=S)C=N  194 ± 2  36 ± 2
C#CCN=C=S.S>>C=C(S)CN=C=S  215 ± 2  -156 ± 2
CC(=O)O.OCCN=C=S>>C=C(O)O/C(S)=N\CCO  220 ± 3  130 ± 3
OCN=C=S.P>>OCN(P)C=S  236 ± 2  -80 ± 2
COCN=C=S.O=CO>>CO/C=N\C(=S)C(O)O  245 ± 3  19 ± 3
C#CCN=C=S.CCO>>CCO/C=C\CN=C=S  310 ± 3  -149 ± 3
CP(C)C.S=C=NCC1CCC1>>CP(C)C/C(S)=N\CC1CCC1  320 ± 4  -6 ± 4
FC(F)(F)OCN=C=S.O>>OS/C=N/COC(F)(F)F  333 ± 3  52 ± 3